Calculated reactions, lowest barriers found (gas phase, no zero-point energy; products apart; machine-learned potential)

# C/C=C/[C@@]1(N)CCC[C@H](Cl)S1

| product | barrier (eV) | reaction energy (eV) |
|---|---|---|
| C/C=C/C(=N)CCCC(S)Cl | 1.79 ± 0.03 | 0.46 ± 0.03 |
| C=CC.N=C1CCCC(Cl)S1 | 4.37 ± 0.09 | 0.81 ± 0.03 |
| C/C=C/C(=N)SC(Cl)CCC | 4.65 ± 0.03 | 0.44 ± 0.03 |

# CC#CSC1(N)CSCS1

| product | barrier (eV) | reaction energy (eV) |
|---|---|---|
| CC=C=S.N=C1CSCS1 | 1.06 ± 0.03 | 0.18 ± 0.03 |
| CC(=C=S)C1(N)CSCS1 | 1.46 ± 0.03 | -0.55 ± 0.03 |
| CC=C=S.NC1=CSCS1 | 1.75 ± 0.03 | 0.46 ± 0.03 |
| CC#CSC(=N)CSCS | 1.85 ± 0.03 | 0.34 ± 0.03 |
| CC#CS/C(N)=C\SCS | 1.87 ± 0.03 | 0.66 ± 0.03 |